Loss of acetaldehyde: 6 computed examples (electronic energies, gas phase; products apart; closed-shell steps only)

reaction energy in kcal/mol
- C=C(C)C#CNOCC → C=C(C)C=C=N.CC=O: -45.1 ± 0.6
- COOC(C)C(C)=O → CC=O.COC(C)=O: -60.3 ± 0.3
- CC[C@@](Cl)(C=N)S[C@@H](C)O → CC=O.CCC(S)(Cl)C=N: 16.2 ± 0.7
- O=C=NC1OCCO1 → CC=O.O=C=NC=O: 3.4 ± 0.6
- C/C(F)=C(/C)[C@@H](C)[C@H](C)O → CC/C(C)=C(\C)F.CC=O: 15.3 ± 0.7
- CC(C)=N[C@@H](C)[C@H](C)O → CC=O.CCN=C(C)C: 18.6 ± 0.6